Calculated relative energies of isomers, kcal/mol (gas phase, no zero-point energy; best shapes found; machine-learned potential)

CC[C@@H]1CO[C@H](S)[C@H]1Br ≈ CC[C@@H]1CO[C@@H](S)[C@@H]1Br < CCC(CO)/C(Br)=C/S < CC[C@@H]1CO[C@]1(Br)CS ≈ CC[C@@H]1C[C@]1(Br)[C@@H](O)S
0, 0, 7 ± 1, 15 ± 1, 15 ± 1

C[C@@H]1CN(CO)C[C@H]1S < CC(C=S)CN(C)CO < CCCN(CO)CC=S
0, 16 ± 1, 18 ± 1

C#CC(=N)C(=O)CN < C=C=C1NO/C1=C\N < C#CC1=C(CN)ON1
0, 55 ± 1, 57 ± 1

S=C1N=C1C#CBr < S=NC#CC#CBr < BrC#CC1=NS[C]1
0, 20 ± 2, 55 ± 1

COC=C=C(O)CSC < C#CC(O)(CSC)OC < C=C1OC1(CSC)OC
0, 2 ± 1, 4 ± 1

COC1(O)CC=COC1 < C=C1CC(O)(OC)CO1 < C#CCC(O)(CO)OC
0, 2 ± 1, 26 ± 1

C1C[C@@H]2CCO[C@@H]2C1 < OC/C=C/C1CCC1 < OC/C=C\C1CCC1 < C1CC(C2CCO2)C1
0, 33 ± 1, 36 ± 1, 40 ± 1

FC1CCOC1(F)F < C=CC(O)C(F)(F)F < FC(F)(F)C1CCO1
0, 9 ± 1, 17 ± 1

C=C1CNC(=O)N1 < N=C1CNC(=O)C1 < NC1=CNC(=O)C1 < C=C1CN=C(O)N1 < NC1C=NC(=O)C1 < C=C(N)CN=C=O < C=C(N)COC#N
0, 4 ± 1, 8 ± 1, 16 ± 1, 17 ± 1, 18 ± 1, 43 ± 1

O=C/C=C(\Cl)Br < ClC1=COC1Br < Cl[C@@]1(Br)[C@@H]2O[C@@H]21
0, 25 ± 1, 57 ± 1